Calculated reactions, lowest barriers found (gas phase, no zero-point energy; reactants and products apart; closed-shell steps only; machine-learned potential)

reaction, barrier, reaction energy (kcal/mol)
CC(C)(NN)C(=N)N -> CC(C)=NN.N[C]N | 51.3 ± 0.6 | 38.4 ± 0.6
CC(C)(NN)C(=N)N -> CC(C)(C#N)NN.N | 66.0 ± 0.6 | 9.9 ± 0.6
CC(C)(NN)C(=N)N -> CC1(C)C(=N)N1N.N | 74.7 ± 0.6 | 42.2 ± 0.6
CC(C)(NN)C(=N)N -> CC(C)NN.N=C=N | 101.0 ± 0.6 | 24.6 ± 0.6
N[C@H]1NCC(O)=C1[C@H]1CN1 -> NC/C=C1\C(=O)CNC1N | 23.4 ± 0.7 | -12.7 ± 0.7
N[C@H]1NCC(O)=C1[C@H]1CN1 -> NC/C=C1/C(=O)CNC1N | 32.9 ± 0.7 | -12.8 ± 0.7
N[C@H]1NCC(O)=C1[C@H]1CN1 -> N.OC1=C(C2CN2)C=NC1 | 57.6 ± 0.7 | 13.1 ± 0.7
N[C@H]1NCC(O)=C1[C@H]1CN1 -> N=C/C(=C(/O)CN)C1CN1 | 64.3 ± 0.7 | 10.9 ± 0.7
N[C@H]1NCC(O)=C1[C@H]1CN1 -> N.Oc1c[nH]cc1C1CN1 | 64.9 ± 0.7 | -0.7 ± 0.7
N[C@H]1NCC(O)=C1[C@H]1CN1 -> N.O=C1CNC=C1C1CN1 | 72.0 ± 0.7 | 2.9 ± 0.7
N[C@H]1NCC(O)=C1[C@H]1CN1 -> CN[C@H](N)C(=C=O)[C@H]1CN1 | 95.1 ± 0.7 | 20.2 ± 0.7
CNC.COC(=O)OCO -> COC(=O)OCN(C)C.O | 76.9 ± 0.7 | -6.8 ± 0.7
CNC.COC(=O)OCO -> CNCC(O)(OC)OCO | 83.9 ± 0.7 | 2.3 ± 0.7
S=NC1(Cl)CS1 -> ClC1=NSSC1 | 16.0 ± 2.0 | -41.0 ± 2.0
S=NC1(Cl)CS1 -> ClC1=NSCS1 | 33.9 ± 2.0 | -39.3 ± 2.0
S=NC1(Cl)CS1 -> ClS/N=C1\CS1 | 39.0 ± 2.0 | -15.0 ± 2.0
S=NC1(Cl)CS1 -> ClC12CSN1S2 | 40.9 ± 2.0 | 0.7 ± 2.0